Ring closure (ring of 5), calculated barrier and reaction energy (gas phase, electronic energies; closed-shell steps only; from a machine-learned potential)

(barrier, reaction energy; kJ/mol)
CC(=C=O)[C@H]1C=C[C@H]1N | CC1=C([O-])[NH2+][C@@H]2C=C[C@H]12 | 15 ± 3 | 13 ± 3
C=C(N=C=COC)SC | COC1[C]N=C(SC)C1 | 146 ± 3 | 86 ± 9
C=c1occ(C)c1=C=N | Cc1coc2c1[C]NC2 | 153 ± 3 | 47 ± 3
C=C(C)OC#CC(C)F | CC1=[O+][C-]=C(C(C)F)C1 | 189 ± 3 | 54 ± 3
C=CC[C@](C)(N[Si@H](C)O)SC | CSC1(C)C[CH-]C[NH+]1[SiH](C)O | 312 ± 3 | 297 ± 3